Lowest calculated barriers found (gas phase, electronic energies; reactants and products apart; closed-shell steps only)

Start: FC1=COC1

| product | reaction energy (kcal/mol) | barrier (kcal/mol) |
|---|---|---|
| C=C(F)C=O | -33 ± 1 | 28 ± 1 |
| FC1C=[O+][CH-]1 | 47 ± 2 | 67 ± 1 |
| C#CF.C=O | 29 ± 1 | 73 ± 1 |
| F/C=C1\CO1 | 4 ± 1 | 100 ± 1 |

Start: C=C=C(O)C(=C)CC

| product | reaction energy (kcal/mol) | barrier (kcal/mol) |
|---|---|---|
| C=C1CC(CC)=C1O | -9 ± 1 | 35 ± 1 |
| C=C=C1OC1(C)CC | 19 ± 1 | 70 ± 1 |
| C=C=C(O)C1(C)CC1 | 8 ± 1 | 80 ± 2 |

Start: CC(C)=CF.COCP(C)N

| product | reaction energy (kcal/mol) | barrier (kcal/mol) |
|---|---|---|
| COCP(C)NC(C)(C)CF | -15 ± 1 | 66 ± 1 |

Start: C/C(N)=C(\O)CC#N

| product | reaction energy (kcal/mol) | barrier (kcal/mol) |
|---|---|---|
| C=C=N.CC(N)=C=O | 49 ± 1 | 59 ± 1 |
| CC1=C(O)CC(=N)N1 | -5 ± 1 | 65 ± 1 |
| CC(=N)C1(O)CC1=N | 33 ± 1 | 65 ± 1 |
| CC#N.CC(N)=C=O | 21 ± 1 | 93 ± 1 |

Start: CC#C/C(B(C)C)=C(/C)N

| product | reaction energy (kcal/mol) | barrier (kcal/mol) |
|---|---|---|
| CC=C=C(B(C)C)C(C)=N | 5 ± 1 | 43 ± 1 |
| C=C(N)C(=C=CC)B(C)C | 9 ± 1 | 74 ± 1 |
| C=C([NH3+])C(C#CC)=[B-](C)C | 45 ± 1 | 75 ± 1 |

Start: C=C(C[SiH3])CS

| product | reaction energy (kcal/mol) | barrier (kcal/mol) |
|---|---|---|
| CC1(C[SiH3])CS1 | -4 ± 1 | 49 ± 1 |
| C=C1C[SiH2]SC1.[H][H] | -4 ± 1 | 51 ± 1 |
| C=CC[SiH3].C=S | 30 ± 1 | 61 ± 2 |
| [SiH3]CC1CSC1 | 1 ± 1 | 62 ± 2 |
| C=C(C)CS[SiH3] | -14 ± 1 | 62 ± 1 |
| [SiH3]CC1(S)CC1 | 8 ± 1 | 75 ± 2 |

Start: C[C@H](C[C@@H](C)Cl)N(C)[SiH3]

| product | reaction energy (kcal/mol) | barrier (kcal/mol) |
|---|---|---|
| C/C=C/C(C)N(C)[SiH3].Cl | 21 ± 1 | 56 ± 1 |
| C=CCC(C)N(C)[SiH3].Cl | 23 ± 1 | 60 ± 1 |
| C/C=C\C(C)Cl.CN[SiH3] | 20 ± 1 | 70 ± 1 |
| CCCC(C)N(C)[SiH2]Cl | -39 ± 1 | 72 ± 1 |
| C=CCC(C)Cl.CN[SiH3] | 21 ± 1 | 76 ± 1 |
| C=N[C@H](C)C[C@@H](C)Cl.[SiH4] | 34 ± 1 | 85 ± 1 |

Start: ClC1(Cl)C=CCC1

| product | reaction energy (kcal/mol) | barrier (kcal/mol) |
|---|---|---|
| Cl.ClC1=CC=CC1 | 13 ± 1 | 37 ± 1 |
| ClC1=CC(Cl)CC1 | -3 ± 1 | 42 ± 1 |
| Cl.ClC1=CCC=C1 | 13 ± 1 | 44 ± 1 |
| Cl[C@@H]1[C@@H]2CC[C@]12Cl | 29 ± 1 | 50 ± 1 |

Start: C=C=C/N=C(/C[SiH3])C(C)CC

| product | reaction energy (kcal/mol) | barrier (kcal/mol) |
|---|---|---|
| C=C(/C=N\C(=C\C)C[SiH3])CC | -13 ± 1 | 60 ± 1 |
| C=C(/C=N\C(=C/C)C[SiH3])CC | -14 ± 1 | 64 ± 1 |
| C#C[CH-]/[NH+]=C(/C[SiH3])C(C)CC | 28 ± 1 | 72 ± 1 |

Start: CCC(CC)(C[SiH3])C(=O)F

| product | reaction energy (kcal/mol) | barrier (kcal/mol) |
|---|---|---|
| CCC(C=O)(CC)C[SiH2]F | -34 ± 1 | 41 ± 1 |
| CCC1(CC)C[SiH2]OC1F | -25 ± 1 | 50 ± 1 |
| CCC1(CC)CC1(F)O[SiH3] | 9 ± 1 | 62 ± 1 |
| C=C.CC/C(C[SiH3])=C(/O)F | 47 ± 1 | 69 ± 1 |
| CCC(F)(CC)C[SiH3].[C-]#[O+] | 13 ± 1 | 88 ± 1 |

Start: ClC1=CSCS1.NC1=CNOC1

| product | reaction energy (kcal/mol) | barrier (kcal/mol) |
|---|---|---|
| N[C@@]1([C@]2(Cl)CSCS2)C=NOC1 | -39 ± 1 | 23 ± 1 |
| N[C@@]1([C@H]2SCS[C@@H]2Cl)C=NOC1 | -40 ± 1 | 25 ± 1 |
| N=C1CON[C@@H]1[C@@H]1SCS[C@H]1Cl | -29 ± 1 | 28 ± 1 |

Start: C=N[C@@H]1COB(O)[C@]1(C)CC

| product | reaction energy (kcal/mol) | barrier (kcal/mol) |
|---|---|---|
| C=C(CC)B(O)OC/C=N/C | 14 ± 1 | 52 ± 1 |
| C=NCCOB(O)C(=C)CC | 18 ± 1 | 96 ± 1 |